Calculated reactions, lowest barriers found (gas phase, electronic energies; reactants and products apart; closed-shell steps only; ±0.8 kcal/mol)

product, reaction energy, barrier (kcal/mol)

From CC#CC(=O)S.CCNN=O
CC#CC(=O)N(CC)N=O.S	-4.7	48.1
CCN/C(C(=O)S)=C(/C)N=O	-35.2	49.6
C/C=C(/O/N=N\CC)C(=O)S	-29.3	54.3